Calculated reactions, lowest barriers found (gas phase, electronic energies; reactants and products apart; closed-shell steps only; from a machine-learned potential)

**CCOC/C(O)=C(\Br)CC**
  C/C=C(/Br)C(=O)COCC.[H][H]   Ea = 69.5 ± 0.7 kcal/mol   ΔE = +29.9 ± 0.7 kcal/mol  (loss of hydrogen)
  C.C=C(Br)C(=O)COCC   Ea = 71.6 ± 0.7 kcal/mol   ΔE = +16.1 ± 0.7 kcal/mol  (loss of methane)
  Br.CC=C=C(O)COCC   Ea = 76.3 ± 0.7 kcal/mol   ΔE = +35.3 ± 0.7 kcal/mol  (loss of hydrogen bromide)
  CCOC/C(Br)=C(\O)CC   Ea = 86.3 ± 0.7 kcal/mol   ΔE = -1.2 ± 0.7 kcal/mol
**C=C(S)NCC.C=C([SiH3])C=S**
  CC/[NH+]=C(\S)CC/C([SiH3])=C/[S-]   Ea = 7.8 ± 0.8 kcal/mol   ΔE = -6.4 ± 0.8 kcal/mol  (addition)
  C=C([SiH3])C(S)C/C(S)=N/CC   Ea = 10.2 ± 0.8 kcal/mol   ΔE = -24.1 ± 0.8 kcal/mol  (addition)
  C=C([SiH3])CSC/C(S)=N/CC   Ea = 11.3 ± 0.8 kcal/mol   ΔE = -25.8 ± 0.8 kcal/mol  (addition)
  CCNC1(S)CCC([SiH3])=CS1   Ea = 11.5 ± 0.8 kcal/mol   ΔE = -37.2 ± 0.8 kcal/mol  ([4+2] cycloaddition)
  C=C([SiH3])C(S)CC(=S)NCC   Ea = 11.8 ± 0.8 kcal/mol   ΔE = -36.7 ± 0.8 kcal/mol  (addition)
  CCNC(=S)CC(C)([SiH3])C=S   Ea = 17.8 ± 0.8 kcal/mol   ΔE = -39.4 ± 0.8 kcal/mol  (addition)
  C=C(NCC)SC(S)C(=C)[SiH3]   Ea = 31.1 ± 0.8 kcal/mol   ΔE = -15.0 ± 0.8 kcal/mol  (addition)
  C=C(S)NCCC/C([SiH3])=C\S   Ea = 48.5 ± 0.8 kcal/mol   ΔE = -19.5 ± 0.8 kcal/mol  (addition)
**C=CCC1=CNO1**
  C=CCC(=O)C=N   Ea = 18.3 ± 0.5 kcal/mol   ΔE = -59.2 ± 0.5 kcal/mol  (ring opening)
  C[C@@H]1C[C@@]12C=NO2   Ea = 46.1 ± 0.5 kcal/mol   ΔE = -4.6 ± 0.5 kcal/mol
  C[C@@H]1C[C@]12C=NO2   Ea = 53.6 ± 0.5 kcal/mol   ΔE = -4.5 ± 0.5 kcal/mol
  C=CCC1[C]NO1   Ea = 60.0 ± 0.5 kcal/mol   ΔE = +27.7 ± 0.5 kcal/mol  ([1,2] hydrogen shift)
**CC1(NS)CPC1**
  C=C(C)NS.C=P   Ea = 61.6 ± 0.5 kcal/mol   ΔE = +30.2 ± 0.5 kcal/mol  (retro-[2+2] cycloaddition)
  CC1(C)CPSN1   Ea = 66.8 ± 2.1 kcal/mol   ΔE = -27.9 ± 0.5 kcal/mol
**C[C@@H]1CS[C@@]2(O)CCC1=N2**
  C/C=C1/CCC(O)=N1.C=S   Ea = 11.3 ± 0.7 kcal/mol   ΔE = -0.3 ± 0.7 kcal/mol  (retro-[4+2] cycloaddition)
  CC(CS)C1=NC(=O)CC1   Ea = 49.0 ± 0.7 kcal/mol   ΔE = -35.1 ± 0.7 kcal/mol
**C/N=C\N=C\ON**
  C/N=C\[NH+]=C\O[NH-]   Ea = 31.1 ± 0.5 kcal/mol   ΔE = +28.4 ± 0.5 kcal/mol  ([1,4] hydrogen shift)
  C=N/C=N\CON   Ea = 38.6 ± 0.5 kcal/mol   ΔE = +12.0 ± 0.5 kcal/mol  ([1,5] hydrogen shift)
  N=CON.[C-]#[N+]C   Ea = 75.2 ± 0.5 kcal/mol   ΔE = +19.3 ± 0.5 kcal/mol
  N=O.[CH]N/C=N\C   Ea = 83.3 ± 0.5 kcal/mol   ΔE = +80.0 ± 0.5 kcal/mol
**C/C=C(\C)N(CC)OC**
  C=O.CC/N=C(/C)CC   Ea = 31.7 ± 0.7 kcal/mol   ΔE = -23.9 ± 0.6 kcal/mol  (loss of formaldehyde)
**C=CC1CCC1.[CH2-][S+](C)C**
  [CH2-][S+](C)CCCC1CCC1   Ea = 87.1 ± 0.7 kcal/mol   ΔE = -23.6 ± 0.7 kcal/mol  (addition)